CC(=O)OC(=O)Cc1ccco1 with 6 partners: lowest computed barriers found (electronic energies, gas phase; reactants and products apart; from a machine-learned potential)

- hydrogen bromide → CC(=O)O.O=C(Br)Cc1ccco1 (barrier 47 ± 4 kJ/mol, reaction energy -10 ± 4 kJ/mol)
- ozone → CC(=O)OC(=O)/C=C1/C=CC(OOO)O1 (barrier 88 ± 9 kJ/mol, reaction energy -166 ± 3 kJ/mol)
- vinyl alcohol → CC(=O)OC(O)(CC=O)Cc1ccco1 (barrier 96 ± 3 kJ/mol, reaction energy -82 ± 3 kJ/mol)
- phosphaethene → CPO/C(=C/c1ccco1)OC(C)=O (barrier 114 ± 4 kJ/mol, reaction energy -79 ± 4 kJ/mol)
- hydrazoic acid → CC(=O)O.[N-]=[N+]=NC(=O)Cc1ccco1 (barrier 121 ± 4 kJ/mol, reaction energy -29 ± 4 kJ/mol)
- silane → CC(=O)OC(=O)C[C@H]1C=C[C@H]([SiH3])O1 (barrier 167 ± 4 kJ/mol, reaction energy -21 ± 4 kJ/mol)